Lowest calculated barriers found (electronic energies, gas phase; relative to separate molecules; products apart, ions in contact; closed-shell steps only)

# FCCC1=C(F)OC1
  C=C(CCF)C(=O)F   barrier 95 ± 2 kJ/mol, ΔE -175 ± 2 kJ/mol  (ring opening)
  C=CC1=C(F)OC1.F   barrier 265 ± 2 kJ/mol, ΔE 38 ± 2 kJ/mol  (loss of hydrogen fluoride)
  FCCC1[CH-][O+]=C1F   barrier 289 ± 2 kJ/mol, ΔE 185 ± 2 kJ/mol  ([1,2] hydrogen shift)
  C=O.FC#CCCF   barrier 335 ± 9 kJ/mol, ΔE 166 ± 2 kJ/mol  (retro-[2+2] cycloaddition)

# CC[C@@H]1[C@@H]2N[C@H]1C[C@H]2O
  CC/C=C/CC(O)C=N   barrier 233 ± 9 kJ/mol, ΔE -21 ± 3 kJ/mol
  CC[C@@H]1[C@@H]2[NH2+][C@H]1[CH-][C@H]2O   barrier 299 ± 3 kJ/mol, ΔE 259 ± 3 kJ/mol  (hydrogen shift)
  CC[C@@H]1CN[C@H]1CC=O   barrier 337 ± 3 kJ/mol, ΔE 3 ± 3 kJ/mol
  CC[C@H]1[C@H](C)N[C@@H]1C=O   barrier 371 ± 3 kJ/mol, ΔE -17 ± 3 kJ/mol

# CC(P)=C=O.C[C@@H]1CN[C@H]1Cl
  C/C(P)=C/O.CC1CN=C1Cl   barrier 154 ± 3 kJ/mol, ΔE 14 ± 3 kJ/mol
  C[C@@H]1CNC(=O)[C@@](C)(P)[C@H]1Cl   barrier 229 ± 9 kJ/mol, ΔE -260 ± 3 kJ/mol

# C=NCOCC(=C)S
  S=C1CCNCOC1   barrier 80 ± 2 kJ/mol, ΔE -81 ± 2 kJ/mol
  C=C(C)S.C=NC=O   barrier 197 ± 2 kJ/mol, ΔE -4 ± 2 kJ/mol
  CC1(S)CN=COC1   barrier 204 ± 2 kJ/mol, ΔE -140 ± 2 kJ/mol
  C=NCOCC(C)=S   barrier 236 ± 2 kJ/mol, ΔE -13 ± 2 kJ/mol  ([1,3] hydrogen shift)
  SC1CC=NCOC1   barrier 296 ± 3 kJ/mol, ΔE -77 ± 2 kJ/mol

# C=CC1=CCOC(C)B1
  C=CC1=CC[O+]=C[BH-]1C   barrier 90 ± 3 kJ/mol, ΔE 79 ± 3 kJ/mol  ([1,2] shift of a group)
  C[C@@H]1BC2=CC[C@H]2CO1   barrier 189 ± 3 kJ/mol, ΔE 61 ± 3 kJ/mol  (ring closure (ring of 4))
  C/C=C1/BC(C)OC=C1   barrier 293 ± 3 kJ/mol, ΔE -35 ± 3 kJ/mol  ([1,5] hydrogen shift)
  C/C=C1\[B+]C(C)OC[CH-]1   barrier 308 ± 3 kJ/mol, ΔE 251 ± 9 kJ/mol  ([1,4] hydrogen shift)
  C=CC1[BH-]2C3CC1C[O+]23   barrier 381 ± 3 kJ/mol, ΔE -26 ± 3 kJ/mol

# O=C1S[C@@H]2CO[C@H]1N2O
  O=C1ON2[C@H](S)CO[C@H]12   barrier 206 ± 3 kJ/mol, ΔE 32 ± 3 kJ/mol
  O=C=[S+]C1COC=N1.[OH-]   barrier 289 ± 9 kJ/mol, ΔE 216 ± 9 kJ/mol  (loss of hydroxide)
  O.S=C1COC=N1.[C-]#[O+]   barrier 344 ± 3 kJ/mol, ΔE -87 ± 3 kJ/mol
  OC1=C2OCC(S1)N2O   barrier 350 ± 3 kJ/mol, ΔE 300 ± 3 kJ/mol  ([1,3] hydrogen shift)
  O.O=C1SC2COC1=N2   barrier 354 ± 3 kJ/mol, ΔE 166 ± 3 kJ/mol  (loss of water)
  O=C1SC2COC1[NH+]2[O-]   barrier 400 ± 3 kJ/mol, ΔE 92 ± 3 kJ/mol  ([1,2] hydrogen shift)

# C=NC(C#COCC)C=O
  C=C.C=NC(C=O)C=C=O   barrier 139 ± 3 kJ/mol, ΔE -38 ± 3 kJ/mol  (loss of ethylene)
  C#N.CCOC=C=CC=O   barrier 167 ± 3 kJ/mol, ΔE -43 ± 3 kJ/mol  (loss of hydrogen cyanide)
  C=Nc1coc(OCC)c1   barrier 208 ± 3 kJ/mol, ΔE -178 ± 3 kJ/mol
  C=NC1=C=C(OCC)OC1   barrier 211 ± 3 kJ/mol, ΔE -7 ± 3 kJ/mol
  CCOC#CC1=NCOC1   barrier 220 ± 3 kJ/mol, ΔE -50 ± 3 kJ/mol
  CCOC1=CC(C=O)=NC1   barrier 243 ± 3 kJ/mol, ΔE -236 ± 3 kJ/mol

# C#C/C(=C/O)C(C)O
  C#C/C(C=O)=C/C.O   barrier 145 ± 1 kJ/mol, ΔE 41 ± 1 kJ/mol  (loss of water)
  C.C#C/C(C=O)=C/O   barrier 279 ± 1 kJ/mol, ΔE 20 ± 1 kJ/mol  (loss of methane)
  C#C[C@@H](C=O)[C@@H](C)O   barrier 290 ± 1 kJ/mol, ΔE 2 ± 1 kJ/mol  ([1,3] hydrogen shift)
  C=C=C=CO.C=CO   barrier 302 ± 2 kJ/mol, ΔE 156 ± 1 kJ/mol
  C=C1OC(C)/C1=C\O   barrier 361 ± 2 kJ/mol, ΔE -8 ± 1 kJ/mol
  C#C[C@@]1(CO)C[C@@H]1O   barrier 363 ± 8 kJ/mol, ΔE 74 ± 1 kJ/mol
  C#C/C=C/O.CC=O   barrier 370 ± 1 kJ/mol, ΔE 78 ± 1 kJ/mol  (loss of acetaldehyde)